Calculated relative energies of isomers, kcal/mol (gas phase, no zero-point energy; best shapes found; from a machine-learned potential)

C=C=C1C=C(N)NCC1 < C=C=C(C#CN)CCN < C=C=C1CCNC1[C]N < C=C=C1/C(=C\N)C1CN < CC1=C(CCN)C1=C=N
0, 43 ± 1, 49 ± 1, 50 ± 1, 55 ± 1

CC(=O)OC1CSCS1 < CC(=O)O/C=C\SCS < C=C(O)OC1CSCS1
0, 19 ± 1, 27 ± 1

C[C@H]1[C@@H](O)CN[C@@H]1C ≈ CC[C@@H]1CN[C@H](C)O1 < C/C=N/CC(O)CC < C/C=N\CC(O)CC < C/C=C/CNC(C)O ≈ C=CNCC(O)CC < CC[C-]1C[NH2+]C(C)O1
0, 0, 6 ± 1, 9 ± 1, 12 ± 1, 12 ± 1, 74 ± 1

C=[NH+]/C=C(\[O-])OC < COC1=CNCO1 < COC1[CH-][NH+]=CO1 < COC1=[O+][CH-]NC1
0, 7 ± 1, 34 ± 1, 52 ± 2

C=CCCCC(=N)N < C[C@@H]1CC[C@@H]1C(=N)N < CC1CCC1=C(N)N
0, 1 ± 1, 11 ± 1

Cc1ccc(C2CSCS2)cc1 < C=C(SCS)c1ccc(C)cc1 < C1=C[C@@H]2C[C@@H]2C=C1[C@H]1CSCS1 < [CH2-][S+]1SCC1c1ccc(C)cc1 < [CH2-][S+]1CC(c2ccc(C)cc2)S1
0, 16 ± 1, 37 ± 1, 43 ± 1, 44 ± 1